Retro-[2+2] cycloaddition, calculated (gas phase, no zero-point energy; products apart; closed-shell steps only)

reaction energy in kJ/mol
CC1=N[C@@H]2OC[C@]12C → CC#N.CC1=COC1: 17 ± 2
CC1(C)CC(S)O1 → C=C(C)C.O=CS: 21 ± 2
CC1(CNO)CCO1 → C=C(C)CNO.C=O: 67 ± 2
C#COC1CN(C)C1 → C#COC=C.C=NC: 59 ± 2
CC1=C(CO)OC1C → CC#CCO.CC=O: 74 ± 1
C/N=C(\Cl)C[C@@H]1O[C@H](C)S1 → C/N=C(\Cl)CC=O.CC=S: 51 ± 3